Calculated reactions and barriers (gas phase, electronic energies; ±3 kJ/mol)

reactant: C=C(Cl)O/C(=N/C#[CH:1])[CH3:2]
product: C=C(Cl)OC(N=C=[CH2:1])=[CH2:2]
bonds: broken C2–H3; formed C1–H3
barrier: 218 kJ/mol
reaction energy: -2 kJ/mol